Easiest reactions found, calculated (gas phase, no zero-point energy; products apart)

From CCC1C(=O)CN1O
- C=NO.CCC=C=O: ΔE = 13.4 ± 0.6 kcal/mol   activation energy 41.5 ± 0.6 kcal/mol
- C=C=O.CC/C=N/O: ΔE = 8.3 ± 0.6 kcal/mol   activation energy 42.1 ± 2.1 kcal/mol
- CCC1C(=O)C[NH+]1[O-]: ΔE = 19.3 ± 0.6 kcal/mol   activation energy 49.9 ± 0.6 kcal/mol
- C/C=C/C(=O)CNO: ΔE = -6.0 ± 0.6 kcal/mol   activation energy 51.0 ± 2.1 kcal/mol
- CCC1=NCC1=O.O: ΔE = -23.5 ± 0.6 kcal/mol   activation energy 56.0 ± 0.6 kcal/mol
- C=C.OC1=CN(O)C1: ΔE = 45.3 ± 0.6 kcal/mol   activation energy 69.5 ± 0.6 kcal/mol
- C=C([O-])C(CC)[NH+]=O: ΔE = 32.8 ± 2.1 kcal/mol   activation energy 86.7 ± 2.1 kcal/mol